Easiest reactions found, calculated (electronic energies, gas phase; reactants and products apart; closed-shell steps only; ±0.6 kcal/mol)

reaction, barrier, reaction energy (kcal/mol)
O=C/N=C1/CCC1CO -> O=C/N=C/CC/C=C\O | 56.5 | -6.3
O=C/N=C1/CCC1CO -> C=O.O=CN=C1CCC1 | 89.9 | 20.6
CC1(Br)C=C1N.CNC1=C(N)C1 -> CN[C@@H]1C[C@@]1(N)[C@@H]1C(=N)[C@]1(C)Br | 22.2 | -51.8
O=C=C1CCC12BN2 -> N=[BH-]C1=C(C#[O+])CC1 | 19.0 | 14.6
O=C=C1CCC12BN2 -> N=C1BC(=C=O)CC1 | 29.4 | -36.3
O=C=C1CCC12BN2 -> OC#CCCC1=NB1 | 40.3 | 18.5
O=C=C1CCC12BN2 -> B=NC1=C(C=O)CC1 | 56.8 | -28.2
C/C=C(\C=S)C(C)(Cl)C=O -> C=C/C(=C\S)C(C)(Cl)C=O | 28.7 | 3.9
C/C=C(\C=S)C(C)(Cl)C=O -> C[C@@H]1SC=C1[C@@](C)(Cl)C=O | 35.9 | 0.2
C/C=C(\C=S)C(C)(Cl)C=O -> C[C@@H]1O[C@@H]2SC=C1[C@]2(C)Cl | 45.7 | 37.1
C/C=C(\C=S)C(C)(Cl)C=O -> C[C@@H]1O[C@@H]2SC=C1[C@@]2(C)Cl | 47.0 | 39.0